Calculated relative energies of isomers, kcal/mol (gas phase, no zero-point energy; best shapes found)

isomer,energy
O=C(Cl)CC1CS1,0.0
Cl[C@@]12OCC[C@@H]1S2,13.5 ± 0.5
C=CCOC(=S)Cl,20.3 ± 0.5
Cl[C@]12C[C@H](CO1)S2,23.3 ± 0.5
C=C(Cl)OCC=S,33.2 ± 0.5

isomer,energy
CC(=O)CC(=O)C(O)C(N)=O,0.0
C=C(O)CC(=O)C(O)C(N)=O,12.1 ± 0.8
CC(=O)CC(=O)C(O)C(=N)O,15.3 ± 0.8
CC(=O)CC(=O)[C@H]1O[C@@]1(N)O,35.9 ± 0.8

isomer,energy
N=C=CC(N)F,0.0
NC=C=C(N)F,9.3 ± 0.4
NC#CC(N)F,11.1 ± 0.4
N[C]/C(F)=C\N,18.2 ± 0.4
NC1=[C-]C(F)[NH2+]1,63.9 ± 0.4

isomer,energy
CC(=O)C(O)CC#N,0.0
C=C1OC(=N)CC1O,11.5 ± 0.6
C=C(O)C(O)CC#N,12.2 ± 0.6
CC(=O)C1CC(=N)O1,16.1 ± 0.6
C[C@]1(O)O[C@H]1CC#N,19.2 ± 0.6
C[C@]1(O)[C@@H](C#N)[C@H]1O,23.0 ± 0.6

isomer,energy
CN/N=C1/C=COC1,0.0
CN/N=C/C=C\C=O,0.2 ± 0.6
CN/N=C\C=C/C=O,5.0 ± 0.6
C/N=N/C=C\C1CO1,26.4 ± 0.6
C/N=N/[C]/C=C\CO,36.6 ± 0.6
CNN=C=CC1CO1,39.3 ± 0.6

isomer,energy
C#CC[C@H]1O[C@@H](C)CC1=O,0.0
C#CCC1OCCCC1=O,3.2 ± 0.4
C[C@H]1C=C=C[C@@H](O)C(=O)C1,3.3 ± 0.4
C#CCC(O)C(=O)CC=C,12.5 ± 0.4
C=CC[C@]1(O)C=C=C[C@@H]1O,58.9 ± 2.0

isomer,energy
FC/C=C/C=[O+]/[B-](F)(F)F,0.0
F[C@H]1C[C@@H]1/C=[O+]/[B-](F)(F)F,7.8 ± 0.7
FC/C=C/C(F)OB(F)F,9.9 ± 0.7
FCC=C=C[OH+][B-](F)(F)F,30.6 ± 0.7

isomer,energy
C[C@]1(O)CCCS[C@H]1N,0.0
CCCSC(N)C(C)=O,9.4 ± 0.6
CC(=O)CCCSCN,11.4 ± 0.6
CC(O)(C=N)CCCS,17.0 ± 0.6
C=CC[C@](C)(O)[C@H](N)S,22.1 ± 0.6

isomer,energy
OC1=NCOC(O)C1,0.0
O=C1COCOCN1,7.8 ± 0.6
C=C(O)NCOC=O,8.8 ± 0.6

isomer,energy
CC(O)C(=O)O,0.0
CC(=O)C(O)O,14.4 ± 0.2
C=C(O)C(O)O,25.9 ± 0.2
CC(O)=C(O)O,25.9 ± 0.2
C[C@]1(O)O[C@H]1O,32.1 ± 0.2